Addition, calculated (gas phase, electronic energies; relative to separate molecules; closed-shell steps only)

reaction energy, barrier in kcal/mol
C=CCC(=O)O.c1cc[nH]c1 | C=CCC(=O)OC1CC=CN1 | +6.4 ± 0.8 | 34.7 ± 0.8
CNC.CP(C)CC(=O)O | CNCC(O)(O)CP(C)C | -3.3 ± 0.7 | 82.6 ± 0.7
O=C(O)Cc1ccncc1.c1ccoc1 | O=C(Cc1ccncc1)OC1CC=CO1 | -1.3 ± 1.1 | 36.3 ± 1.1
CS.O=C(O)CC(F)F | CSC(O)(O)CC(F)F | +4.1 ± 0.6 | 42.7 ± 0.6
C=P.CC(=O)CCC(=O)O | C=PC(C)(O)CCC(=O)O | -8.5 ± 0.7 | 39.8 ± 0.7
O.O=C(O)CO | OCC(O)(O)O | +0.5 ± 0.2 | 42.2 ± 0.2
CC(=O)O.Nc1ccccc1 | CC(=O)OC1C=CC(N)=CC1 | +19.0 ± 0.8 | 55.6 ± 0.8
C=COC.CC(=O)O | C=C(O)OCCOC | +17.6 ± 0.3 | 60.1 ± 0.4
C#N.O=C(O)CC1CC1 | N=C[C@H]1C[C@H]1CC(=O)O | -11.1 ± 0.6 | 89.5 ± 0.7
C=CO.CS(=O)(=O)CC(=O)O | CS(=O)(=O)CC(O)(O)CC=O | -11.1 ± 0.8 | 29.5 ± 0.8
C#N.C=C(C)CC(=O)O | C=C(CC=N)CC(=O)O | -7.3 ± 0.6 | 35.3 ± 0.6
CC(C=O)N=O.SC1C=CC1 | C[C@H](N=O)[C@H](O)[C@@H]1C=C(S)C1 | -21.4 ± 0.8 | 33.4 ± 0.8
Br.CN(C)CC(=O)O | CN(C)CC(O)(O)Br | +2.2 ± 0.6 | 21.6 ± 0.6
NCC(=O)O.c1ccoc1 | O=C(O)CNC1CC=CO1 | -5.9 ± 0.7 | 60.1 ± 0.7
CN.O=C(O)CC(F)(F)F | CNC(O)(O)CC(F)(F)F | -2.0 ± 0.7 | 31.9 ± 0.7
C=P.CC(=O)CCC(=O)O | C=C(CCC(=O)O)OPC | -21.3 ± 0.7 | 26.4 ± 0.7
COCC(=O)O.c1cc[nH]c1 | COCC(=O)OC1C=CNC1 | +9.2 ± 0.8 | 36.4 ± 0.8
C#CCCC(=O)O.NN | C#CCCC(O)(O)NN | -2.3 ± 0.6 | 31.2 ± 0.6
C=CO.NC(=O)CC(=O)O | NC(=O)CC(O)(O)CC=O | -11.4 ± 0.7 | 29.5 ± 0.7
CS.O=C(O)CCO | CSC(O)(O)CCO | +5.2 ± 0.6 | 43.2 ± 0.6
C=CCCC(=O)O.F | C=CCCC(O)(O)F | -0.6 ± 0.6 | 34.3 ± 0.6
CS.O=C(O)CO | CSC(O)(O)CO | +3.1 ± 0.5 | 40.8 ± 0.5
C=CCC(=O)O.N | NCCCC(=O)O | -16.5 ± 0.5 | 54.9 ± 0.5
O=C(O)Cc1cccs1.[SiH4] | O=C(O)CC1([SiH3])C=CCS1 | -9.4 ± 0.7 | 42.5 ± 0.7
C=[N+](C)[O-].NCC(=O)O | CN(O)COC(=O)CN | -13.0 ± 0.6 | -2.4 ± 0.6